Computed activation energies (gas phase, no zero-point energy; relative to separate molecules; machine-learned potential, ±2 kJ/mol)

reaction, barrier (kJ/mol)
CC(=O)/C=C1/NC1C >> CC1=CC(=N)C(C)O1  100
CC(=O)/C=C1/NC1C >> CCN=C=CC(C)=O  224
CC(=O)/C=C1/NC1C >> C=C(O)/C=C1/NC1C  279
CC(=O)/C=C1/NC1C >> CC(=O)[C@H]1[C@@H]2[C@H](C)N21  282
CC(=O)/C=C1/NC1C >> C/C=N/C=C/C(C)=O  283
CC(=O)/C=C1/NC1C >> CC(=O)[C@H]1[C@@H]2N[C@@]21C  343
CCB(N)CC=O >> C=COB(N)CC  123
CCB(N)CC=O >> C=CO.CCB=N  196
CCB(N)CC=O >> C=C=O.CCBN  242
CCB(N)CC=O >> CCB(N)/C=C\O  254
CCB(N)CC=O >> NB1CCC(O)C1  340
CCB(N)CC=O >> NB1CCC(=O)C1.[H][H]  386
CCC(S)C=N.NN1[SiH2]C1S >> CC[C@H](S)[C@H](N)NN1[SiH2][C@@H]1S  161